Calculated reaction path (gas phase, electronic energies; ±0.6 kcal/mol)

C=CCC(F)(CN)C(=O)Cl → C=CCC1(F)CNC1=O.Cl (loss of hydrogen chloride)

Reactant (Å):
C -0.229 1.433 2.155
C 0.093 1.921 0.959
C -0.199 1.327 -0.393
C -0.400 -0.181 -0.460
F -1.496 -0.532 0.316
C 0.783 -1.010 0.013
N 0.493 -2.413 -0.245
C -0.781 -0.590 -1.886
O -1.831 -0.991 -2.241
Cl 0.548 -0.327 -3.054
H -0.750 0.496 2.281
H 0.021 1.988 3.048
H 0.592 2.882 0.916
H -1.098 1.801 -0.800
H 0.612 1.579 -1.076
H 0.968 -0.759 1.058
H 1.657 -0.717 -0.566
H 1.312 -2.982 -0.092
H -0.231 -2.744 0.376

Transition state (Å), 24.6 kcal/mol above it:
C 0.222 1.738 2.007
C 0.240 2.093 0.722
C -0.265 1.299 -0.446
C -0.590 -0.131 -0.135
F -1.710 -0.206 0.686
C 0.484 -1.096 0.400
N 0.150 -2.159 -0.611
C -0.880 -1.140 -1.271
O -1.756 -1.404 -2.000
Cl 1.326 -0.658 -2.585
H -0.217 0.813 2.349
H 0.632 2.394 2.761
H 0.669 3.051 0.456
H -1.165 1.760 -0.858
H 0.480 1.289 -1.242
H 0.298 -1.432 1.414
H 1.498 -0.750 0.247
H 0.899 -2.254 -1.322
H -0.252 -3.023 -0.263

Product (Å), at +7.1 kcal/mol:
C 0.414 1.819 1.866
C 0.276 2.040 0.560
C -0.394 1.136 -0.433
C -0.851 -0.192 0.109
F -1.855 -0.026 1.032
C 0.231 -1.203 0.560
N -0.093 -2.001 -0.644
C -1.227 -1.256 -0.953
O -2.122 -1.421 -1.725
Cl 2.437 -0.816 -2.371
H 0.013 0.939 2.348
H 0.924 2.534 2.495
H 0.679 2.954 0.141
H -1.262 1.633 -0.872
H 0.298 0.944 -1.259
H -0.037 -1.686 1.496
H 1.254 -0.837 0.579
H 1.389 -1.378 -1.868
H -0.008 -3.001 -0.751

Bond lengths, start to saddle to product (Å; atoms in order): N7–H18 1.01, 1.04, 2.02; C8–Cl10 1.79, 2.61, 3.95; N7–C8 2.76, 1.59, 1.39; Cl10–H18 4.05, 2.08, 1.29


CB[C@H]1C[C@@]1(C)O → CBC/C=C(/C)O

Reactant (Å):
C 2.635 0.375 1.102
B 1.215 -0.234 0.879
C 0.243 0.230 -0.200
C -0.290 -0.977 -1.057
C -1.213 -0.182 -0.229
C -2.196 0.742 -0.881
O -1.795 -0.766 0.904
H 2.696 0.771 2.121
H 2.901 1.170 0.408
H 3.400 -0.404 1.055
H 0.883 -1.152 1.584
H 0.479 1.106 -0.792
H -0.276 -0.841 -2.127
H -0.028 -1.965 -0.707
H -1.777 1.165 -1.793
H -2.455 1.553 -0.202
H -3.104 0.198 -1.134
H -1.098 -1.171 1.425

Transition state (Å), 18.2 kcal/mol above it:
C 2.680 0.041 0.211
B 1.266 -0.523 -0.246
C 0.005 -0.119 0.577
C 0.111 0.534 -0.906
C -1.280 -0.357 0.070
C -2.500 0.427 0.406
O -1.563 -1.505 -0.580
H 2.599 1.008 0.716
H 3.356 0.174 -0.635
H 3.173 -0.643 0.904
H 1.214 -1.570 -0.846
H 0.063 0.706 1.277
H -0.299 0.061 -1.783
H 0.109 1.613 -0.900
H -3.066 -0.114 1.164
H -3.134 0.535 -0.471
H -2.234 1.407 0.789
H -0.742 -2.016 -0.627

Product (Å), at -9.5 kcal/mol:
C 2.450 0.004 0.468
B 1.324 -0.372 -0.557
C -0.422 0.693 -0.208
C 0.549 0.705 -1.370
C -1.412 -0.210 -0.056
C -2.359 -0.239 1.091
O -1.699 -1.174 -0.963
H 2.489 1.066 0.710
H 3.410 -0.254 0.007
H 2.400 -0.567 1.396
H 1.029 -1.520 -0.723
H -0.281 1.406 0.591
H 0.076 0.417 -2.307
H 1.014 1.681 -1.470
H -2.313 -1.207 1.589
H -3.378 -0.102 0.731
H -2.124 0.544 1.806
H -0.993 -1.213 -1.615

Changing bonds at start, saddle and product (Å; atoms numbered as listed): B2–C3 1.52, 1.56, 2.07; C4–C5 1.47, 1.92, 2.53; B2–C4 2.56, 1.70, 1.56